Computed reactions, easiest found (electronic energies, gas phase; closed-shell steps only; from a machine-learned potential, ±4 kJ/mol)

# CN(Cc1ccco1)C(=O)CCC#N
  C=C=CC(=O)CN(C)C(=O)CCC#N   activation energy 381 kJ/mol   ΔE +102 kJ/mol